Computed reactant, transition state and product (gas phase, no zero-point energy; ±2 kJ/mol)

C#CC(=C)C.C=[NH2+] → C=C(C)C1=CC[NH2+]1 ([2+2] cycloaddition)

Reactant (Å):
C 1.105 -0.633 0.066
C 1.630 -1.051 1.075
C 0.432 -0.155 -1.102
C -0.290 -1.175 -1.937
C 0.484 1.154 -1.403
H 2.180 -1.454 1.894
H -1.036 -1.711 -1.351
H 0.414 -1.916 -2.312
H -0.777 -0.697 -2.784
H 1.072 1.842 -0.812
H -0.009 1.536 -2.285
C -0.621 0.244 2.098
N -1.016 1.259 1.428
H -1.066 -0.721 1.915
H 0.095 0.382 2.893
H -1.672 1.165 0.665
H -0.623 2.179 1.583

Transition state (Å), 30 kJ/mol above it:
C 0.893 -0.635 0.015
C 1.043 -0.699 1.258
C 0.411 -0.249 -1.232
C -0.286 -1.224 -2.135
C 0.524 1.088 -1.463
H 1.756 -1.129 1.937
H -0.900 -1.918 -1.566
H 0.452 -1.805 -2.685
H -0.909 -0.697 -2.852
H 1.108 1.716 -0.807
H 0.034 1.546 -2.312
C -0.273 0.120 2.108
N -0.824 1.218 1.531
H -0.960 -0.710 2.226
H 0.281 0.351 3.009
H -1.612 1.148 0.915
H -0.436 2.131 1.683

Product (Å), at -109 kJ/mol:
C 0.325 -0.030 0.286
C 1.167 -0.370 1.268
C 0.278 0.356 -1.114
C -0.907 -0.112 -1.909
C 1.290 1.070 -1.617
H 2.234 -0.504 1.316
H -1.846 0.265 -1.498
H -0.961 -1.201 -1.929
H -0.837 0.242 -2.932
H 2.110 1.404 -0.996
H 1.312 1.338 -2.662
C 0.079 -0.530 2.289
N -0.895 -0.158 1.162
H -0.122 -1.531 2.660
H 0.031 0.199 3.093
H -1.546 -0.897 0.902
H -1.412 0.707 1.313

Changing bonds at start, saddle and product (Å; atoms numbered as listed): C1-N13 3.15, 2.95, 1.51; C2-C12 2.79, 1.77, 1.50